Calculated reactions (gas phase, electronic energies; relative to separate molecules; products in contact)

reactant: C=[C:1]=CC(OC)=[O:2].C[SH:3]
product: C=[C:1](/C=C(/OC)[OH:2])[S:3]C
bonds: broken S3–H4; formed C1–S3, O2–H4
barrier: 63 ± 3 kJ/mol
reaction energy: -64 ± 3 kJ/mol

reactant: C=[C:1]=CC(=O)OC.S[CH3:2]
product: C=[CH:1]/C=C(\[O-])OC.[SH+]=[CH2:2]
bonds: broken C2–H3; formed C1–H3
barrier: 191 ± 9 kJ/mol
reaction energy: 135 ± 9 kJ/mol

reactant: C=[C:1]=CC(OC)=[O:2].S[CH3:3]
product: C=[C:1](/C=C(/OC)[OH:2])[CH2:3]S
bonds: broken C3–H4; formed C1–C3, O2–H4
barrier: 224 ± 3 kJ/mol
reaction energy: -57 ± 3 kJ/mol

reactant: C=[C:1]=CC=[CH2:2].C[SH:3]
product: C=[CH:1]/C=C\[CH2:2][S:3]C
bonds: broken S3–H4; formed C1–H4, C2–S3
barrier: 121 ± 9 kJ/mol
reaction energy: -147 ± 2 kJ/mol

reactant: C=[C:1]=CC=[CH2:2].S[CH3:3]
product: C=[CH:1]/C=C\[CH2:2][CH2:3]S
bonds: broken C3–H4; formed C1–H4, C2–C3
barrier: 175 ± 2 kJ/mol
reaction energy: -149 ± 2 kJ/mol

reactant: C=C=C[CH:1]=[CH2:2].C[SH:3]
product: C=C=C[CH2:1][CH2:2][S:3]C
bonds: broken S3–H4; formed C1–H4, C2–S3
barrier: 229 ± 2 kJ/mol
reaction energy: -83 ± 2 kJ/mol

reactant: C=C=C[CH:1]=[CH2:2].S[CH3:3]
product: C=C=C[CH:1]([CH3:2])[CH2:3]S
bonds: broken C3–H4; formed C1–C3, C2–H4
barrier: 232 ± 9 kJ/mol
reaction energy: -94 ± 2 kJ/mol

reactant: CSC=[C:1]=[CH2:2].C[SH:3]
product: CS/C=[C:1](/[CH3:2])[S:3]C
bonds: broken S3–H4; formed C1–S3, C2–H4
barrier: 206 ± 2 kJ/mol
reaction energy: -152 ± 2 kJ/mol